Calculated reactions, lowest barriers found (gas phase, no zero-point energy; products apart; closed-shell steps only)

reactant: CS(=O)(=O)CSSCc1ccncc1
product: CS(=O)(O)=CSSCc1ccncc1
barrier: 58 ± 1 kcal/mol
reaction energy: 40 ± 1 kcal/mol

reactant: CS(=O)(=O)CSSCc1ccncc1
product: CS(=O)(=O)CS.S=Cc1ccncc1
barrier: 68 ± 1 kcal/mol
reaction energy: 24 ± 1 kcal/mol

reactant: CS(=O)(=O)CSSCc1ccncc1
product: CS1(=O)=CSSCC2(C=CN=CC2)O1
barrier: 90 ± 1 kcal/mol
reaction energy: 60 ± 1 kcal/mol

reactant: CS(=O)(=O)CSSCc1ccncc1
product: C.O=S(=O)=CSSCc1ccncc1
barrier: 99 ± 1 kcal/mol
reaction energy: 38 ± 1 kcal/mol

reactant: CCCSSCF
product: CCCSCSF
barrier: 60 ± 1 kcal/mol
reaction energy: 17 ± 1 kcal/mol

reactant: CCCSSCF
product: C=CC.FCSS
barrier: 62 ± 1 kcal/mol
reaction energy: 26 ± 1 kcal/mol

reactant: CCCSSCF
product: CCCS.FC=S
barrier: 73 ± 1 kcal/mol
reaction energy: 24 ± 1 kcal/mol

reactant: CCCSSCF
product: C=S.CCCSF
barrier: 85 ± 2 kcal/mol
reaction energy: 43 ± 1 kcal/mol

reactant: CCCSSCF
product: CC(C)SSCF
barrier: 88 ± 1 kcal/mol
reaction energy: -2 ± 1 kcal/mol

reactant: CCCSSCF
product: CCSCSCF
barrier: 96 ± 1 kcal/mol
reaction energy: 7 ± 1 kcal/mol